Substituent effects on [R]CC(=O)C([O-])CCl ([1,4] hydrogen shift), computed (electronic energies, gas phase; lowest routes found; from a machine-learned potential, ±3 kJ/mol)

R = chloro: O=C(CCl)C([O-])CCl → [O-]/C(=C\Cl)C(O)CCl

R,barrier relative to R = H / kJ/mol,reaction energy / kJ/mol
chloro,-15,-43
H,0,-13
propynyl,-31,-74
cyanomethyl,+3,-39
carbamoyl,-1,-40
(R = H: 79 kJ/mol)